Calculated relative energies of isomers, kcal/mol (electronic energies, gas phase; best shapes found; from a machine-learned potential, ±0.6 kcal/mol)

CCC/C(=N/O)C(N)=O  0.0
CCCC(N=O)C(N)=O  16.4
CCC/C(N=O)=C(\N)O  19.7
CCC/C(N=O)=C(/N)O  23.6
CCCC(N=O)C(=N)O  29.8
N[C@]1(O)CCC[C@@H]1N=O  29.9

CC1(O)ON=C(Cc2cccs2)O1  0.0
CC(=O)O/C(Cc1cccs1)=N/O  5.8
CC(=O)OC(Cc1cccs1)N=O  18.8
C[C@H]1O[C@H](N=O)C=C2SC=C[C@@H]2O1  57.8
C=C1O[C@H](N=O)C[C@H]2SC=C[C@@H]2O1  65.3